Calculated relative energies of isomers, eV (gas phase, no zero-point energy; best shapes found)

CO[C@H](C)[C@@H]1O[SiH2]1  0.00
COC(C)C(=O)[SiH3]  0.15 ± 0.02
CO/C(C)=C(/O)[SiH3]  0.35 ± 0.02
COC(C)C(O)=[SiH2]  1.22 ± 0.02
CC(C=O)[O+](C)[SiH2-]  1.65 ± 0.02

---

[BH3-][N+]#CCc1cccs1  0.00
[C-]#[N+][BH2-][S+]1CC=CC1=C  0.06 ± 0.03
[BH3-]/N=C/C=C1\C=CC=[S+]1  2.38 ± 0.09
[BH3-]/N=C\C=C1/C=CC=[S+]1  2.38 ± 0.09